Isomers, calculated energies in kcal/mol (gas phase, no zero-point energy; best shapes found; ±0.6 kcal/mol)

isomer,energy
O=C1CCC2CCN=C12,0.0
CCC(=O)C1=NCC=C1,1.2
CCC(=O)C1=NC=CC1,1.9
CCC(=O)C1=CCC=N1,3.1
C/C=C(/[O-])C1=CCC=[NH+]1,60.6